Computed reactions, easiest found (gas phase, no zero-point energy; reactants and products apart; closed-shell steps only)

**C=CNC1C=COC1**

| product | barrier (kcal/mol) | reaction energy (kcal/mol) | kind |
|---|---|---|---|
| N=CCC1C=CCO1 | 38.8 ± 0.6 | -3.9 ± 0.6 | [3,3] sigmatropic shift |
| CC=N.c1ccoc1 | 47.6 ± 0.6 | -1.2 ± 0.6 |  |
| C=CN[C@@H]1C[C@@H]1C=O | 59.5 ± 0.6 | 3.9 ± 0.6 | [1,3] shift of a group |
| C/C=N/C1C=COC1 | 65.4 ± 0.6 | -3.3 ± 0.6 | [1,3] hydrogen shift |
| C=CN/C(C)=C/C=O | 67.1 ± 0.6 | -9.9 ± 0.6 |  |
| C1=CCOC=1.CC=N | 84.0 ± 0.6 | 69.3 ± 0.6 |  |
| C1=N[C@@H]2COC[C@@H]2C1 | 85.5 ± 0.7 | -20.3 ± 0.6 |  |

**CC(=O)C(C)(C)Br**

| product | barrier (kcal/mol) | reaction energy (kcal/mol) | kind |
|---|---|---|---|
| Br.C=C(C)C(C)=O | 51.1 ± 0.5 | 19.4 ± 0.5 | loss of hydrogen bromide |
| CC1(C)OC1(C)Br | 53.3 ± 0.5 | 21.5 ± 0.5 |  |
| C=C(C)C(C)(O)Br | 64.9 ± 0.6 | 12.2 ± 0.5 |  |
| CC(=O)C(C)CBr | 67.7 ± 0.5 | 1.8 ± 0.5 |  |
| C=C(O)C(C)(C)Br | 70.0 ± 0.5 | 11.0 ± 0.5 | [1,3] hydrogen shift |

**C=C(C)NN1C=NN1.O/N=C1/NOP1**

| product | barrier (kcal/mol) | reaction energy (kcal/mol) | kind |
|---|---|---|---|
| CC(CN(O)C1=NOP1)NN1C=NN1 | 32.8 ± 1.0 | -19.3 ± 1.0 | addition |

**ON1SC1S**

| product | barrier (kcal/mol) | reaction energy (kcal/mol) | kind |
|---|---|---|---|
| O/[N+]([S-])=C/S | 27.9 ± 0.4 | -9.3 ± 0.4 | ring opening |
| ON=C(S)S | 35.1 ± 2.0 | -24.6 ± 0.3 |  |
| ON(S)C=S | 35.7 ± 0.3 | -12.8 ± 0.3 |  |
| O=NC(S)S | 37.7 ± 2.0 | -4.4 ± 0.3 |  |
| OC(S)N=S | 40.8 ± 0.4 | -23.4 ± 2.0 |  |

**CONC(C)C=C=C(C)F**

| product | barrier (kcal/mol) | reaction energy (kcal/mol) | kind |
|---|---|---|---|
| CC(=N)C=C=C(C)F.CO | 61.0 ± 0.7 | -25.1 ± 0.7 | loss of methanol |
| C=C=C=CC(C)NOC.F | 69.4 ± 0.7 | 20.3 ± 0.7 | loss of hydrogen fluoride |
| CNC(C=C=C(C)F)OC | 83.4 ± 0.7 | -26.9 ± 0.7 |  |

**CCC1C=C(O)SNO1**

| product | barrier (kcal/mol) | reaction energy (kcal/mol) | kind |
|---|---|---|---|
| CC/C=C/C(O)=S.N=O | 23.1 ± 0.7 | 15.4 ± 2.1 | retro-[4+2] cycloaddition |
| CC/C=C\C(O)=S.N=O | 28.6 ± 0.8 | 18.6 ± 2.1 | retro-[4+2] cycloaddition |
| CCC(=O)/C=C(/O)SN | 45.6 ± 2.1 | -44.4 ± 0.6 |  |
| CCC(C=C=O)ONS | 56.9 ± 0.6 | 9.3 ± 0.6 |  |